Calculated reactions, lowest barriers found (gas phase, no zero-point energy; products apart; from a machine-learned potential)

Start: ClC1(Br)C=CC1
- C=C/C=C(/Cl)Br: reaction energy -0.36 ± 0.02 eV   barrier 1.72 ± 0.02 eV  (ring opening)
- ClC1=CC(Br)C1: reaction energy -0.19 ± 0.02 eV   barrier 1.93 ± 0.09 eV  ([1,3] shift of a group)
- Cl[C@]12C[C@H]1[C@H]2Br: reaction energy +0.71 ± 0.02 eV   barrier 2.04 ± 0.02 eV
- ClC1C=C(Br)C1: reaction energy -0.14 ± 0.02 eV   barrier 2.22 ± 0.02 eV  ([1,3] shift of a group)
- Cl[C@H]1[C@H]2C[C@@]12Br: reaction energy +0.71 ± 0.02 eV   barrier 2.30 ± 0.02 eV
- Br.ClC1=CC=C1: reaction energy +2.32 ± 0.02 eV   barrier 2.61 ± 0.02 eV  (loss of hydrogen bromide)
- BrC1=CC=C1.Cl: reaction energy +2.26 ± 0.02 eV   barrier 2.82 ± 0.02 eV  (loss of hydrogen chloride)

Start: CC1=CCC1(F)C=O
- C=C/C(C)=C(/F)C=O: reaction energy -0.35 ± 0.02 eV   barrier 1.11 ± 0.02 eV  (ring opening)
- C=C=CC/C(F)=C/O: reaction energy +0.69 ± 0.02 eV   barrier 2.63 ± 0.02 eV
- C[C@]12C=C[C@@]1(F)[C@H]2O: reaction energy +1.49 ± 0.02 eV   barrier 2.96 ± 0.02 eV
- C[C@]12C=C[C@@]1(F)CO2: reaction energy +0.87 ± 0.03 eV   barrier 3.27 ± 0.02 eV

Start: C=C1C(C)=[O+]C1[BH2-]n1cc[nH]os1
- C=C1C[BH-](n2cc[nH]os2)[O+]=C1C: reaction energy -3.00 ± 0.04 eV   barrier 0.13 ± 0.04 eV

Start: C=C/C(N)=C/OC(C)O
- C=C/C([NH3+])=C/[O-].CC=O: reaction energy +1.29 ± 0.03 eV   barrier 1.36 ± 0.03 eV  (loss of acetaldehyde)
- C=CC(N)C=O.CC=O: reaction energy +0.62 ± 0.03 eV   barrier 1.82 ± 0.03 eV  (loss of acetaldehyde)
- C=C/C(N)=C/O.CC=O: reaction energy +0.51 ± 0.03 eV   barrier 2.14 ± 0.03 eV  (loss of acetaldehyde)
- C=[C-]/C([NH3+])=C/OC(C)O: reaction energy +3.25 ± 0.03 eV   barrier 3.49 ± 0.03 eV  ([1,3] hydrogen shift)